Easiest reactions found, calculated (gas phase, electronic energies; reactants and products apart)

{"reactant": "C#C/N=C\\C(C)Br", "reactions_kcal_mol": [{"product": "C/C=C/N=C=CBr", "barrier": 38.8, "reaction_energy": -6.4, "error": 0.5, "type": "[1,5] shift of a group"}, {"product": "C/C=C\\N=C=CBr", "barrier": 45.6, "reaction_energy": -6.5, "error": 0.5, "type": "[1,5] shift of a group"}, {"product": "CC(Br)/C=C/C#N", "barrier": 55.2, "reaction_energy": -41.0, "error": 0.5, "type": "[1,3] shift of a group"}, {"product": "Br.C#C/N=C\\C=C", "barrier": 56.4, "reaction_energy": 18.1, "error": 2.1, "type": "loss of hydrogen bromide"}, {"product": "C[C@@H]1C=C=N[C@H]1Br", "barrier": 67.0, "reaction_energy": 31.2, "error": 2.1}, {"product": "C=C=N[C@@H]1C[C@@H]1Br", "barrier": 70.3, "reaction_energy": 1.6, "error": 2.1}, {"product": "CC=C=N/C=C/Br", "barrier": 77.5, "reaction_energy": -7.3, "error": 0.5, "type": "[1,5] shift of a group"}]}

---

{"reactant": "COC12ON1P2.Cc1noc(=O)c(=O)s1", "reactions_kcal_mol": [{"product": "COC12ON1P2OC1=C(O)SC(C)=NO1", "barrier": 37.5, "reaction_energy": -9.9, "error": 2.3, "type": "addition"}]}